Calculated barriers (gas phase, no zero-point energy; machine-learned potential, ±0.6 kcal/mol)

reaction, barrier (kcal/mol)
N/C(F)=C1\OC=C1F>>NC(F)=C=C(F)C=O,33.8
N/C(F)=C1\OC=C1F>>N=C(F)C1=C(F)CO1,57.5
N/C(F)=C1\OC=C1F>>Nc1occ(F)c1F,70.8
N/C(F)=C1\OC=C1F>>FC1=CO[C@@]12N[C@H]2F,76.7
N/C(F)=C1\OC=C1F>>N[C@@]1(F)[C@H]2O[C][C@]21F,97.3